Computed reactions and their energies (gas phase, no zero-point energy; reactants and products apart; closed-shell steps only)

reaction, reaction energy (kJ/mol)
ONCC1CCSNC1 -> N=CC1CCSNC1.O | -107 ± 3
ONCC1CCSNC1 -> N=CC(CCS)CNO | 23 ± 3
ONCC1CCSNC1 -> OCNC1CCSNC1 | -127 ± 3
ONCC1CCSNC1 -> C=NSCCCCNO | 62 ± 3
CC=C=C(CO)CS -> C/C=C/C1(CO)CS1 | -71 ± 2
CC=C=C(CO)CS -> C=S.CCC#CCO | 124 ± 2
CC=C=C(CO)CS -> C=O.CCC#CCS | 89 ± 2
CC=C=C(CO)CS -> CC#CC(CO)CS | -5 ± 2
CC=C=C(CO)CS -> CCC1=C(CO)CS1 | -61 ± 3
CC=C=C(CO)CS -> C/C=C\C1(CS)CO1 | -2 ± 2
CC=C=C(CO)CS -> C=O.CC=C=CCS | 87 ± 2
CC1CBC=C/C1=N\N -> CC1C=[BH-]CC=C1N=[NH2+] | 202 ± 9
CC1CBC=C/C1=N\N -> C[C@H]1CBC[C@H]2NN=C12 | 75 ± 3
CC1CBC=C/C1=N\N -> CC1=C(NN)C=CBC1 | 25 ± 3
CC1CBC=C/C1=N\N -> CC1CBCC=C1N=N | 34 ± 3
CC1CBC=C/C1=N\N -> N/N=C1/[C@H]2CB[C@@H]1CC2 | 10 ± 3
C#CC[C@H]1C(=O)NC(=O)[C@@H]1C#CC -> C#CCC(C=C=CC)C(=O)N=C=O | 79 ± 4
C#CC[C@H]1C(=O)NC(=O)[C@@H]1C#CC -> C#CCCC(C#CC)C(=O)N=C=O | 77 ± 4
C=C(S)C(=C=N)CBr -> C=C1SC1([C]N)CBr | 118 ± 2
C=C(S)C(=C=N)CBr -> C/C(S)=C(\C#N)CBr | -114 ± 2
C=C(S)C(=C=N)CBr -> N=C/C(CBr)=C1/CS1 | -12 ± 2
C=C(S)C(=C=N)CBr -> C=C([S-])C(C#[NH+])CBr | 166 ± 2
C=C(S)C(=C=N)CBr -> C=C1SC(=N)C1CBr | -58 ± 2
C=C(S)C(=C=N)CBr -> CC(=S)C(=C=N)CBr | -35 ± 2
C=C(S)C(=C=N)CBr -> C/C(S)=C1/C(=N)C1Br | 87 ± 2
O/C(Cl)=N\C1(O)CC1 -> O.O=C(Cl)N=C1CC1 | 67 ± 2
O/C(Cl)=N\C1(O)CC1 -> CCC(=O)/N=C(\O)Cl | -137 ± 2
N=C1C(=O)C(=O)CC1O -> C=C(O)C(=O)C(=N)C=O | 41 ± 3
N=C1C(=O)C(=O)CC1O -> N=C=C(O)C(=O)CC=O | 67 ± 3
N=C1C(=O)C(=O)CC1O -> N=C1C(=O)[C@H]2C[C@]1(O)O2 | 80 ± 3
N=C1C(=O)C(=O)CC1O -> N=C1C(=O)C(O)=CC1O | -10 ± 3
C=C1CPC1=S.O=C1SOC([O-])=C=[S+]1 -> C=C1CP[C@]12S[C@@]21SC(=O)SOC1=O | -316 ± 4
C=C1CPC1=S.O=C1SOC([O-])=C=[S+]1 -> [O-]C1=C=[S+]C2(CC3=C(PC3)SO2)SO1 | -41 ± 4
C=C1CPC1=S.O=C1SOC([O-])=C=[S+]1 -> C=C1CP=C1SOC1SOC([O-])=C=[S+]1 | 23 ± 4
CC(=C=C=O)C1(F)CCC1 -> CC#CC=O.FC1=CCC1 | 139 ± 3
CC(=C=C=O)C1(F)CCC1 -> CC1=C(C=O)[C@@H]2C[C@@]1(F)C2 | -61 ± 3
C[C@H]1CCP2C[C@](C)(N)C1=N2 -> C[C@H]1CC=PC[C@](C)(N)C1=N | -42 ± 3
C[C@H]1CCP2C[C@](C)(N)C1=N2 -> C[C@H]1CCP2C[C@]3(C)N[C@@]13N2 | -45 ± 3
C[C@H]1CCP2C[C@](C)(N)C1=N2 -> C=P1=N/C(=C(/C)N)C(C)CC1 | -6 ± 3
C[C@H]1CCP2C[C@](C)(N)C1=N2 -> CC1=C2NP(CC1)CC2(C)N | -52 ± 3
C[C@H]1CCP2C[C@](C)(N)C1=N2 -> CC(=N)CP1CCC(C)C=N1 | -115 ± 3
C[C@H]1CCP2C[C@](C)(N)C1=N2 -> CC(=N)C1=NP(C)CCC1C | -131 ± 3
CCC(N)C(=C=O)N=O -> CCC=N.O=C=C=NO | 140 ± 3
CCC(N)C(=C=O)N=O -> CCC1(N)ON=C1C=O | -33 ± 3
CCC(N)C(=C=O)N=O -> C/C=C\N.O=C=C=NO | 148 ± 3
CCC(N)C(=C=O)N=O -> CCC1NC(O)=C1N=O | 34 ± 3
CCC(N)C(=C=O)N=O -> CC[C@H]1NC(=O)[C@@H]1N=O | -34 ± 3
CCC(N)C(=C=O)N=O -> CC[C@H]1NC(=O)[C@H]1N=O | -31 ± 3
CCC(N)C(=C=O)N=O -> N[C@H]1CCC(=O)[C@@H]1N=O | -54 ± 3
CCC(N)C(=C=O)N=O -> NC1CCC(O)=C1N=O | -65 ± 3
CCC(N)C(=C=O)N=O -> CC.O=NC1=CNC1=O | 139 ± 3
CCC(N)C(=C=O)N=O -> CC.N=CC(=C=O)N=O | 88 ± 3
CS[C@H]1C(=O)NC(=O)[C@@H]1C(C)=O -> CS[C@H]1C(O)=NC(=O)[C@@H]1C(C)=O | 65 ± 4
CS[C@H]1C(=O)NC(=O)[C@@H]1C(C)=O -> CS[C@H]1C(=O)N=C(O)[C@@H]1C(C)=O | 75 ± 4
CS[C@H]1C(=O)NC(=O)[C@@H]1C(C)=O -> CSC1C(=O)NC(=O)/C1=C(\C)O | 7 ± 4
CS[C@H]1C(=O)NC(=O)[C@@H]1C(C)=O -> C=C(O)[C@H]1C(=O)NC(=O)[C@@H]1SC | 49 ± 4
CS[C@H]1C(=O)NC(=O)[C@@H]1C(C)=O -> CSC(=C=O)C(C(C)=O)C(N)=O | 127 ± 4
CS[C@H]1C(=O)NC(=O)[C@@H]1C(C)=O -> CSC(C(N)=O)C(=C=O)C(C)=O | 99 ± 4